Lowest calculated barriers found (electronic energies, gas phase; products apart)

Start: C=C(O)C(=C)C(C)=N

| product | barrier (kcal/mol) | reaction energy (kcal/mol) |
|---|---|---|
| C=C1C(=O)CC1(C)N | 38 ± 1 | 4 ± 1 |
| CC(=N)C1=C(O)CC1 | 44 ± 1 | 1 ± 1 |
| C=C=C(C)N.C=C=O | 44 ± 1 | 39 ± 1 |
| CC(=N)C1(C)CC1=O | 61 ± 1 | 15 ± 1 |
| C=C=O.C=CC(C)=N | 91 ± 1 | 20 ± 1 |


Start: C=CC(O)(OC)N(C)N

| product | barrier (kcal/mol) | reaction energy (kcal/mol) |
|---|---|---|
| C=CC(=O)OC.CNN | 33 ± 1 | -3 ± 1 |
| C=CC(=O)N(C)N.CO | 41 ± 1 | -3 ± 1 |
| C/C=C(\O)N(C)N.C=O | 48 ± 1 | 11 ± 1 |
| C/C=C(/O)OC.C=NN | 54 ± 1 | 14 ± 1 |
| C=CC(O)(N=C)OC.N | 66 ± 2 | -7 ± 1 |
| C=C.COC(=O)N(C)N | 67 ± 1 | -9 ± 1 |